Calculated reactions, lowest barriers found (electronic energies, gas phase; relative to separate molecules; machine-learned potential, ±0.04 eV)

reaction, barrier, reaction energy (eV)
C=C/C=C/OC.CS(=O)C=C=O>>COC1C=CCC(=O)C1S(C)=O,0.63,-1.81
C=C/C=C/OC.CS(=O)C=C=O>>CO/C=C/C1CO[S+](C)C=C1[O-],1.68,-0.30
C=C/C=C/OC.CS(=O)C=C=O>>C=C(/C=C/OC)/C([O-])=C\[S+](C)O,1.72,-0.44
C=C/C=C/OC.CS(=O)C=C=O>>C=C/C=C(OC)\C([O-])=C/[S+](C)O,1.79,-0.45